Computed reactant, transition state and product (gas phase, no zero-point energy; machine-learned potential, ±0.3 kcal/mol)

CC1(C2CCC2)C[OH+]1 → C[C+](CO)C1CCC1 (ring opening)

21
reactant, positions in Å
C 0.468 -1.656 -0.846
O 1.807 -1.205 -0.360
C 0.371 -0.871 0.377
C 0.317 -1.575 1.684
C 0.051 0.578 0.331
C -1.467 0.917 0.233
C -1.075 2.122 -0.649
C 0.282 1.436 -0.935
H 0.417 -2.732 -0.785
H 0.199 -1.223 -1.798
H 2.067 -0.407 -0.853
H 0.732 -2.578 1.625
H 0.823 -1.004 2.457
H -0.738 -1.654 1.956
H 0.483 1.063 1.205
H -2.007 0.161 -0.339
H -1.985 1.102 1.168
H -0.944 3.022 -0.055
H -1.707 2.342 -1.502
H 1.173 2.060 -0.948
H 0.230 0.862 -1.861

21
transition state, 1.2 kcal/mol above the reactant
C 0.478 -1.597 -0.817
O 1.899 -1.463 -0.586
C 0.312 -0.798 0.408
C 0.284 -1.508 1.698
C 0.143 0.633 0.362
C -1.442 0.879 0.237
C -1.097 2.098 -0.639
C 0.305 1.508 -0.895
H 0.208 -2.643 -0.737
H 0.145 -1.159 -1.750
H 2.236 -0.716 -1.099
H 0.787 -2.468 1.632
H 0.683 -0.909 2.510
H -0.775 -1.712 1.906
H 0.502 1.120 1.265
H -1.926 0.088 -0.335
H -1.953 1.020 1.184
H -1.045 3.005 -0.044
H -1.731 2.266 -1.503
H 1.151 2.190 -0.874
H 0.331 0.929 -1.817

21
product, -2.4 kcal/mol relative to the reactant
C 0.114 -1.279 -0.935
O 1.281 -2.056 -1.062
C 0.247 -0.558 0.395
C 0.224 -1.427 1.607
C 0.611 0.779 0.494
C -1.171 0.730 0.469
C -1.002 1.738 -0.686
C 0.538 1.753 -0.666
H -0.742 -1.950 -0.900
H -0.021 -0.587 -1.766
H 1.878 -1.658 -1.698
H 1.059 -2.122 1.518
H 0.332 -0.858 2.527
H -0.688 -2.020 1.643
H 0.931 1.133 1.468
H -1.782 -0.148 0.269
H -1.413 1.108 1.456
H -1.452 2.695 -0.441
H -1.433 1.375 -1.614
H 0.963 2.715 -0.401
H 1.017 1.397 -1.573

Bond lengths, start to saddle to product (Å; atoms in order): O2–C3 1.65, 1.99, 2.33